Easiest reactions found, calculated (gas phase, electronic energies; reactants and products apart; machine-learned potential, ±4 kJ/mol)

O=C1PC=C1O.[OH+]=C1CN2C[BH-]12
→ O=C=CPC=O.[OH+]=C1CN2C[BH-]12: ΔE = 3 kJ/mol, barrier 197 kJ/mol
→ CN1C[BH-]1C#[O+].O=C1PC=C1O: ΔE = -91 kJ/mol, barrier 229 kJ/mol